Lowest calculated barriers found (electronic energies, gas phase; products apart; from a machine-learned potential, ±0.03 eV)

reaction, barrier, reaction energy (eV)
N#COC1C(=O)OC1=S >> O=C=NSC1=CC(=O)O1  1.34  -0.25
N#COC1C(=O)OC1=S >> N#COC=C=O.O=C=S  1.41  0.04
N#COC1C(=O)OC1=S >> N#COC=C=S.O=C=O  1.46  -0.21
N#COC1C(=O)OC1=S >> N#COC1SC1=O.[C-]#[O+]  1.86  0.40